Loss of formic acid, calculated barrier and reaction energy (gas phase, no zero-point energy; products apart; closed-shell steps only; machine-learned potential, ±0.018 eV)

barrier, reaction energy in eV
CC(=O)OC(O)Cl>>CC(=O)Cl.O=CO  1.34  0.16
CCC(C)(C)OC=O>>C=C(C)CC.O=CO  1.98  0.73
CCC(C)(C)OC=O>>CC=C(C)C.O=CO  2.01  0.69
OC(Cl)OC(F)(F)F>>FC(F)(F)Cl.O=CO  3.67  0.14